Isomers, calculated energies in kcal/mol (electronic energies, gas phase; best shapes found; from a machine-learned potential, ±0.6 kcal/mol)

CC(=N)C/C=C(\N)CS  0.0
CC(=N)C/C=C(/N)CS  3.6
C[C@@]1(N)C[C@@H]1C(=N)CS  11.6
C[C@@]12C[C@@H]1[C@](N)(CS)N2  26.5

O/P=C/O[SiH](O)S  0.0
O=CP(O)[SiH](O)S  13.7
O=C[PH](=[OH+])[SiH](O)[S-]  20.2
OC=P(=[OH+])[SiH](O)[S-]  24.6
O=CP(O)[SiH]([OH2+])[S-]  38.8